[1,3] hydrogen shift, calculated (gas phase, no zero-point energy; closed-shell steps only; machine-learned potential, ±3 kJ/mol)

(barrier, reaction energy; kJ/mol)
- COCCC(=O)/C=C(/C)[O-] → C=C([O-])CC(=O)CCOC: 301, 77
- C=C(SCCl)/C(C)=C(\N)O → C=C(SCCl)/C(C)=C(\[NH3+])[O-]: 153, 72
- N[C@@H]1C=N[C@@H](Cl)C(=O)O1 → NC1C=NC(Cl)=C(O)O1: 303, 54
- C=NC1OC(=C)CC1=N → C=NC1=C(N)CC(=C)O1: 310, -10
- C=C(CC(N)=O)C(O)C=S → C=C(CC(=N)O)C(O)C=S: 213, 56
- C[BH2-]O/C(CCCO)=[S+]\C → CBOC(CCCO)SC: 77, -132